Isomers, calculated energies in kJ/mol (gas phase, electronic energies; best shapes found; ±2 kJ/mol)

isomer,energy
CC1=CBCN1C,0
CC1(C)CBC=N1,29
C/B=C/C(C)=N/C,136
C=C1C=[BH-]C[NH+]1C,143
C=[N+]1C[BH-]=CC1C,183

isomer,energy
CCCC1=CPCC1=S,0
C/C=C/C1=C(S)CPC1,12
C[C@H]1C[C@@]12CPCC2=S,39
C[C@H]1C[C@@]12CPC=C2S,62
C[C@H]1C[C@@]12CP1C[C@]12S,113

isomer,energy
C#C[C@@H](O)[Si@@H](Br)C=N,0
C=C=C[SiH](Br)CN=O,104
C#C[C@H]1ONC[Si@@H]1Br,116

isomer,energy
CC#CC1=NSC(C)S1,0
C=CSNC(=S)C#CC,76
C=C=C=C1NSC(C)S1,104
CC#CC1N=[S+][C-](C)S1,134
CC#C/C([S-])=N/[S+]=C\C,140

isomer,energy
O=C(O)NCl,0
O=C(Cl)NO,83
O/N=C(/O)Cl,127
OC1(Cl)NO1,188

isomer,energy
CC1=CC(C)(N)CN1,0
CC(N)=C=C(C)CN,115
CC#CC(C)(N)CN,115
C/C(N)=C1/CC1(C)N,118
C/C=C1/NC1(C)CN,144
C[C@H]1NC[C@@]2(C)[NH2+][C-]12,266